Easiest reactions found, calculated (electronic energies, gas phase; products apart; closed-shell steps only; from a machine-learned potential, ±0.4 kcal/mol)

Start: CC#C[SiH2]C
* CC1=C[SiH]1C, activation energy 56.0 kcal/mol, ΔE = 10.0 kcal/mol
* C=C=C=[SiH]C.[H][H], activation energy 76.6 kcal/mol, ΔE = 62.7 kcal/mol  (loss of hydrogen)
* C[SiH2]C1=CC1, activation energy 79.2 kcal/mol, ΔE = 27.0 kcal/mol
* C.C=C=C=[SiH2], activation energy 89.4 kcal/mol, ΔE = 57.4 kcal/mol  (loss of methane)
* C=[SiH]C#CC.[H][H], activation energy 93.2 kcal/mol, ΔE = 57.1 kcal/mol  (loss of hydrogen)
* C#CC.C=[SiH2], activation energy 97.0 kcal/mol, ΔE = 63.1 kcal/mol